Calculated reaction path (electronic energies, gas phase; from a machine-learned potential, ±0.6 kcal/mol)

C=C(O)C(=C)C(C)N=O → C=C(O)C(=C)/C(C)=[NH+]\[O-] ([1,2] hydrogen shift)

18
reactant, positions in Å
C 0.605 1.446 1.967
C 0.747 0.988 0.721
O 1.140 1.767 -0.334
C 0.472 -0.403 0.303
C 0.808 -1.434 1.084
C -0.210 -0.547 -1.034
C -1.615 0.051 -1.020
N -0.383 -1.989 -1.366
O -0.137 -2.236 -2.521
H 0.241 0.794 2.744
H 0.839 2.471 2.221
H 1.269 2.665 -0.019
H 1.329 -1.263 2.014
H 0.574 -2.450 0.808
H 0.387 -0.087 -1.822
H -2.237 -0.470 -0.295
H -1.559 1.101 -0.740
H -2.070 -0.026 -2.004

18
transition state, 43.9 kcal/mol above the reactant
C 0.752 1.331 2.009
C 0.693 0.957 0.728
O 0.880 1.808 -0.327
C 0.427 -0.424 0.271
C 1.046 -1.469 0.847
C -0.509 -0.568 -0.846
C -1.764 0.248 -0.911
N -0.477 -1.633 -1.753
O 0.377 -2.543 -1.635
H 0.551 0.615 2.789
H 0.994 2.346 2.289
H 1.025 2.695 0.014
H 1.759 -1.288 1.641
H 0.843 -2.480 0.542
H -0.143 -0.533 -2.197
H -2.431 -0.065 -0.107
H -1.553 1.306 -0.789
H -2.268 0.074 -1.860

18
product, -9.5 kcal/mol relative to the reactant
C 0.241 0.996 2.281
C 0.521 0.898 0.980
O 0.835 1.966 0.185
C 0.546 -0.385 0.234
C 1.391 -1.352 0.647
C -0.372 -0.500 -0.887
C -1.368 0.571 -1.207
N -0.404 -1.567 -1.658
O 0.306 -2.621 -1.604
H -0.023 0.114 2.841
H 0.268 1.948 2.795
H 0.784 2.767 0.714
H 2.030 -1.152 1.496
H 1.438 -2.303 0.146
H -1.101 -1.543 -2.402
H -1.922 0.856 -0.313
H -0.879 1.464 -1.590
H -2.086 0.220 -1.949

Bond lengths, start to saddle to product (Å; atoms in order): C6–H15 1.09, 1.40, 1.98; N8–H15 2.10, 1.23, 1.02